Lowest calculated barriers found (gas phase, no zero-point energy; reactants and products apart; closed-shell steps only; from a machine-learned potential)

Reactions of CCCC(=C=C(C)S)CNC
* CCC/C(=C\C(C)=S)CNC, ΔE -15.4 ± 0.8 kcal/mol   Ea = 44.1 ± 0.8 kcal/mol
* C=NC.CCCC#CC(C)S, ΔE 22.3 ± 0.8 kcal/mol   Ea = 51.5 ± 0.8 kcal/mol
* CC#C/C(=C/CC)CNC.S, ΔE 19.7 ± 0.8 kcal/mol   Ea = 61.4 ± 0.8 kcal/mol
* CCCC1=CC(C)(S)N(C)C1, ΔE -28.1 ± 0.8 kcal/mol   Ea = 70.7 ± 0.8 kcal/mol
* C.CCCC(=C=C=S)CNC, ΔE 16.8 ± 0.8 kcal/mol   Ea = 79.5 ± 0.8 kcal/mol

Reactions of CC1=CCOCC1
* C=CC(C)CC=O, ΔE 3.6 ± 0.3 kcal/mol   Ea = 69.8 ± 0.3 kcal/mol
* C=C/C(C)=C\CO, ΔE 11.1 ± 0.3 kcal/mol   Ea = 74.5 ± 0.3 kcal/mol
* CC1=CCOC1C, ΔE -0.4 ± 0.3 kcal/mol   Ea = 94.4 ± 0.3 kcal/mol

Reactions of CC[C@@H]1[C@@H](Cl)SCCN1C
* C/C=C/C(Cl)SCCNC, ΔE 15.7 ± 0.7 kcal/mol   Ea = 68.9 ± 0.7 kcal/mol
* C/C=C/N(C)CCSCCl, ΔE 16.8 ± 0.7 kcal/mol   Ea = 70.1 ± 0.7 kcal/mol
* C=CN(C)[C@H](CC)[C@H](S)Cl, ΔE 15.2 ± 0.7 kcal/mol   Ea = 81.4 ± 0.7 kcal/mol

Reactions of CCC=C=C=C(C)O
* CCC=C=CC(C)=O, ΔE -20.0 ± 0.3 kcal/mol   Ea = 44.3 ± 0.3 kcal/mol
* C/C=C/C#CC(C)O, ΔE -4.3 ± 0.3 kcal/mol   Ea = 68.9 ± 0.3 kcal/mol
* CC(O)C#CC1CC1, ΔE 5.2 ± 0.3 kcal/mol   Ea = 79.9 ± 0.3 kcal/mol
* C=C=C=C=CCC.O, ΔE 26.7 ± 0.4 kcal/mol   Ea = 85.4 ± 0.4 kcal/mol
* C.CCC=C=C=C=O, ΔE 13.6 ± 0.3 kcal/mol   Ea = 91.7 ± 0.3 kcal/mol

Reactions of C=C1CC=C(C#CN=S)C1=O
* C=C1CC2SN=C=C=C2C1=O, ΔE 13.2 ± 2.1 kcal/mol   Ea = 31.8 ± 2.1 kcal/mol

Reactions of C=C/N=C(\C)OC(N)=O
* C=CNC(C)=O.N=C=O, ΔE -0.1 ± 0.6 kcal/mol   Ea = 15.4 ± 0.6 kcal/mol
* C=C/N=C(\C)OC(=N)O, ΔE 16.4 ± 0.6 kcal/mol   Ea = 54.7 ± 0.6 kcal/mol

Reactions of CC#CC(N)Cl.CC1N=CN1C
* CC1=N[C@@H](/C(C)=C/[C@H](N)Cl)N1C, ΔE -44.1 ± 0.8 kcal/mol   Ea = 32.7 ± 0.8 kcal/mol

Reactions of CC1SSC1=S.FC1CC[SiH2]1
* CC1SC1=S.FC1CCS[SiH2]1, ΔE -19.8 ± 0.8 kcal/mol   Ea = 27.0 ± 0.8 kcal/mol